[R]CC(=O)CN ([1,3] hydrogen shift): calculated barriers for 6 substituents R (gas phase, electronic energies; closed-shell steps only; lowest routes found; machine-learned potential, ±0.5 kcal/mol)

R = propargyl: C#CCCC(=O)CN → C#CC/C=C(\O)CN

R,barrier relative to R = H / kcal/mol,reaction energy / kcal/mol
H,0.0,9.9
isopropyl,3.6,8.8
chloromethyl,-0.7,7.5
propargyl,3.3,8.8
fluoromethyl,-1.6,8.2
trimethylsilyl,-6.1,9.1
(R = H: 69.1 kcal/mol)